Calculated barriers (gas phase, no zero-point energy; closed-shell steps only; from a machine-learned potential)

Start: CC(C)(N)/C=C/CS
1. CC(C)(N)CC1CS1; Ea = 56.0 ± 0.6 kcal/mol
2. C=CC(S)C(C)(C)N; Ea = 57.1 ± 2.1 kcal/mol
3. CC1(C)NC1CCS; Ea = 76.9 ± 0.6 kcal/mol

Start: NN1CC1(O)/C(Br)=C\S
1. NNC/C(O)=C(\Br)C=S; Ea = 21.8 ± 0.7 kcal/mol
2. NN1C/C1=C(\Br)C=S.O; Ea = 35.5 ± 0.6 kcal/mol
3. NNCC(=O)/C(Br)=C\S; Ea = 36.5 ± 0.7 kcal/mol
4. CN(N)C(=O)/C(Br)=C\S; Ea = 70.4 ± 0.7 kcal/mol

Start: COC1CCCNO1
1. COC(=O)CCCN; Ea = 64.2 ± 2.1 kcal/mol
2. C1=CONCC1.CO; Ea = 71.6 ± 0.6 kcal/mol
3. COC(O)CCC=N; Ea = 73.9 ± 0.6 kcal/mol

Start: CC(=S)C1=CONC1
1. CC1=C2CNOC2S1; Ea = 29.7 ± 0.6 kcal/mol
2. C/C(S)=C(/C=N)C=O; Ea = 30.2 ± 2.1 kcal/mol
3. CC(=S)C1(C=O)CN1; Ea = 31.0 ± 2.1 kcal/mol

Start: C=C(C)c1ccc(N)s1
1. CC1=C2SC(N)=CC2C1; Ea = 54.8 ± 0.6 kcal/mol
2. C=C(C)C=C=CC(N)=S; Ea = 92.8 ± 0.6 kcal/mol
3. C=C(C)C(=S)C=C=CN; Ea = 95.7 ± 0.6 kcal/mol

Start: CC[C@@]1(N)SCN[C@H]1F
1. CCC1(N)C=NCS1.F; Ea = 40.6 ± 0.6 kcal/mol
2. CCC(=N)C(F)NCS; Ea = 45.9 ± 0.7 kcal/mol
3. C=N[C@@H](F)[C@](N)(S)CC; Ea = 50.4 ± 0.6 kcal/mol

Start: Nc1ccc(-c2cccs2)cc1
1. N=C1C=CC(c2cccs2)=CC1; Ea = 81.2 ± 0.8 kcal/mol

Start: CP[C@@H](C)N1[C@H](O)[C@@H]1O
1. CP[C@@H](C)N[C@@H](O)C=O; Ea = 44.2 ± 0.6 kcal/mol
2. CPC(C)/N=C/C=O.O; Ea = 45.2 ± 0.7 kcal/mol
3. CP/C(C)=N\C(O)CO; Ea = 52.7 ± 0.7 kcal/mol
4. CP/C(C)=N/C(O)CO; Ea = 59.5 ± 0.6 kcal/mol
5. O.[CH]N(C=O)C(C)PC; Ea = 64.0 ± 0.6 kcal/mol